Calculated reactions (electronic energies, gas phase; relative to separate molecules; products apart, ions in contact; closed-shell steps only)

C[P:2](C)C=[NH2+:1]>>C[PH+:2](C)C=[NH:1]
broken N1–H3; formed P2–H3
barrier 32.5 ± 0.4 kcal/mol; ΔE = -0.5 ± 0.3 kcal/mol

C[P:2](C=[NH2+:1])[CH3:3]>>C[P:2]1C=[NH+:1]1.[CH4:3]
broken N1–H4, P2–C3; formed N1–P2, C3–H4
barrier 62.6 ± 0.3 kcal/mol; ΔE = 41.7 ± 0.4 kcal/mol

CP([CH:1]=[NH2+:2])[CH3:3]>>CP1[CH:1]([NH3+:2])[CH2:3]1
broken C3–H4; formed C1–C3, N2–H4
barrier 64.9 ± 0.4 kcal/mol; ΔE = 5.4 ± 0.4 kcal/mol

CP(C)[CH:1]=[NH2+:2]>>CP(C)[C:1]#[NH+:2].[H:3][H:4]
broken C1–H3, N2–H4; formed H3–H4
barrier 94.5 ± 0.4 kcal/mol; ΔE = 35.7 ± 0.3 kcal/mol

ClCOC[C:2]#[CH:1].NN1CC1(Br)[OH:3]>>NN1CC1(Br)[O:3][C:2](COCCl)=[CH2:1]
broken O3–H4; formed C1–H4, C2–O3
barrier 51.1 ± 0.8 kcal/mol; ΔE = -30.4 ± 0.8 kcal/mol

C=NC#C[O:1][C:2](=O)[SH:3]>>C=NC#C[OH:1].O=[C:2]=[S:3]
broken O1–C2, S3–H4; formed O1–H4
barrier 35.4 ± 0.6 kcal/mol; ΔE = -7.8 ± 0.6 kcal/mol

C=NC#COC(=[O:1])[SH:2]>>C=NC#COC([OH:1])=[S:2]
broken S2–H3; formed O1–H3
barrier 37.5 ± 0.6 kcal/mol; ΔE = 6.6 ± 0.6 kcal/mol

C=N[C:1]#C[O:2][C:3](S)=[O:4]>>C=N[C:1](=C=[O:2])[O:4][C:3]S
broken O2–C3; formed C1–O4
barrier 51.3 ± 0.6 kcal/mol; ΔE = 29.7 ± 0.6 kcal/mol

FC1=C[NH:1][CH:2]1[SiH3]>>F/C(C=[NH:1])=[CH:2]/[SiH3]
broken N1–C2
barrier 30.4 ± 0.4 kcal/mol; ΔE = -26.4 ± 0.4 kcal/mol

F[C:1]1=CN[CH:2]1[SiH3]>>F[CH:1]1C=[NH+][C-:2]1[SiH3]
broken C2–H3; formed C1–H3
barrier 51.3 ± 0.4 kcal/mol; ΔE = 27.7 ± 0.4 kcal/mol

F[C:1]1=[CH:2]NC1[SiH3:3]>>F[C@@:1]12[C@@H](N[CH2:2]1)[SiH2:3]2
broken Si3–H4; formed C1–Si3, C2–H4
barrier 56.5 ± 0.4 kcal/mol; ΔE = 11.4 ± 0.4 kcal/mol

FC1=C[NH:1][CH:2]1[SiH3]>>FC1=C[N:1]=[C:2]1[SiH3].[H:3][H:4]
broken N1–H3, C2–H4; formed H3–H4
barrier 80.8 ± 0.4 kcal/mol; ΔE = 58.8 ± 0.4 kcal/mol

CP1C(=S)[CH:2](C)CCC1=[CH2:1]>>C[P+]1=C([CH3:1])CC[C:2](C)=C1[S-]
broken C2–H3; formed C1–H3
barrier 54.6 ± 0.8 kcal/mol; ΔE = 27.0 ± 2.1 kcal/mol

C=C1CCC(C)[C:1](=[S:2])[P:3]1[CH3:4]>>C=C1CC[C@H](C)[C@:1]2([CH3:4])[S:2][P:3]12
broken P3–C4; formed C1–C4, S2–P3
barrier 57.3 ± 2.1 kcal/mol; ΔE = -14.2 ± 0.7 kcal/mol

C=C1P(C)C(=[S:4])[CH:3](C)[CH2:2][CH2:1]1>>C=C(P(C)/C(=[CH:3]\C)[SH:4])[CH:1]=[CH2:2]
broken C1–H5, C2–C3; formed S4–H5
barrier 61.3 ± 0.7 kcal/mol; ΔE = 20.7 ± 0.7 kcal/mol

C=C1C[CH2:1][CH:2](C)[C:3](=S)P1C>>C=C(C/[CH:1]=[CH:2]/C)P(C)[CH:3]=S
broken C1–H4, C2–C3; formed C3–H4
barrier 67.3 ± 0.7 kcal/mol; ΔE = 22.4 ± 0.7 kcal/mol

C=[C:1]1CCC(C)C(=[S:2])[P:3]1C>>C=[C:1]1CCC(C)/C(=[P:3]/C)[S:2]1
broken C1–P3; formed C1–S2
barrier 80.0 ± 2.1 kcal/mol; ΔE = 4.3 ± 0.7 kcal/mol

C[N:1]1[CH2:2][CH:3]2C(Cl)=C2[O:4]1>>C[N:1]=[CH2:2].ClC1=[CH:3]C1=[O:4]
broken N1–O4, C2–C3
barrier 6.3 ± 0.6 kcal/mol; ΔE = -41.3 ± 0.6 kcal/mol

C/[CH:1]=C/[C:2](C)(F)[O:3][NH2:4]>>C[CH2:1]/C=[C:2](/C)F.[O:3]=[NH:4]
broken C2–O3, N4–H5; formed C1–H5
barrier 50.4 ± 0.6 kcal/mol; ΔE = 32.2 ± 0.6 kcal/mol

C/[CH:1]=C/[C:2](C)(F)[O:3][NH2:4]>>C[CH2:1]/C=[C:2](\C)F.[O:3]=[NH:4]
broken C2–O3, N4–H5; formed C1–H5
barrier 53.1 ± 0.6 kcal/mol; ΔE = 33.3 ± 0.6 kcal/mol

CNC1C[NH:1]1.N=[C:2](S)[NH:3]CN>>CNC1C[N:1]1[C:2](=N)S.NC[NH2:3]
broken N1–H4, C2–N3; formed N1–C2, H4–N3
barrier 58.6 ± 0.8 kcal/mol; ΔE = 5.9 ± 0.8 kcal/mol